Easiest reactions found, calculated (gas phase, no zero-point energy; reactants and products apart; closed-shell steps only)

Reactant: C#CC(=C)/N=C(/C)SC
Product: C#CC1=NC(C)(SC)C1
Barrier: 1.85 ± 0.03 eV
Reaction energy: 0.25 ± 0.03 eV

Reactant: C#CC(=C)/N=C(/C)SC
Product: C#C/C(CC)=N\C(C)=S
Barrier: 2.99 ± 0.03 eV
Reaction energy: -0.35 ± 0.03 eV

Reactant: C#CC(=C)/N=C(/C)SC
Product: C#C/C(CC)=N/C(C)=S
Barrier: 3.25 ± 0.03 eV
Reaction energy: -0.31 ± 0.03 eV

Reactant: C#CC(=C)/N=C(/C)SC
Product: CC1=C=CCSC(C)=N1
Barrier: 3.39 ± 0.03 eV
Reaction energy: -0.47 ± 0.03 eV

---

Reactant: C1C[C@H]2O[C@H]2ON1
Product: O=C1CCNOC1
Barrier: 2.21 ± 0.02 eV
Reaction energy: -0.85 ± 0.02 eV

Reactant: C1C[C@H]2O[C@H]2ON1
Product: N=CCC(O)C=O
Barrier: 2.63 ± 0.02 eV
Reaction energy: -2.04 ± 0.02 eV

Reactant: C1C[C@H]2O[C@H]2ON1
Product: OC1C=CCNO1
Barrier: 2.73 ± 0.02 eV
Reaction energy: -0.61 ± 0.02 eV

Reactant: C1C[C@H]2O[C@H]2ON1
Product: N[C@H]1C[C@H]1OC=O
Barrier: 2.78 ± 0.02 eV
Reaction energy: -1.77 ± 0.02 eV

Reactant: C1C[C@H]2O[C@H]2ON1
Product: N=CC[C@H]1O[C@H]1O
Barrier: 2.87 ± 0.09 eV
Reaction energy: -1.25 ± 0.02 eV

Reactant: C1C[C@H]2O[C@H]2ON1
Product: N[C@@H]1C[C@H]2O[C@H]2O1
Barrier: 3.05 ± 0.02 eV
Reaction energy: -1.68 ± 0.02 eV

Reactant: C1C[C@H]2O[C@H]2ON1
Product: O=C/C=C\C[NH2+][O-]
Barrier: 3.19 ± 0.02 eV
Reaction energy: 0.59 ± 0.02 eV

Reactant: C1C[C@H]2O[C@H]2ON1
Product: O=NCCC1[CH-][OH+]1
Barrier: 4.11 ± 0.02 eV
Reaction energy: 3.49 ± 0.02 eV

---

Reactant: C[C@H]1NC/C(=N/O)[C@@H]1P
Product: CC1[NH2+]CC([N-]O)=C1P
Barrier: 2.65 ± 0.03 eV
Reaction energy: 1.82 ± 0.03 eV

Reactant: C[C@H]1NC/C(=N/O)[C@@H]1P
Product: CC1C=C(N=O)CN1.P
Barrier: 2.85 ± 0.03 eV
Reaction energy: 1.93 ± 0.09 eV

Reactant: C[C@H]1NC/C(=N/O)[C@@H]1P
Product: C=CC(P)/C(CN)=N\O
Barrier: 3.16 ± 0.03 eV
Reaction energy: 0.68 ± 0.03 eV

Reactant: C[C@H]1NC/C(=N/O)[C@@H]1P
Product: C/C=N/C/C(CP)=N/O
Barrier: 4.44 ± 0.03 eV
Reaction energy: 0.39 ± 0.03 eV

---

Reactant: Br.COC(=O)OCc1cccs1
Product: COC(=O)OCC1=C[CH-]C[S+]1Br
Barrier: 1.12 ± 0.04 eV
Reaction energy: 0.77 ± 0.04 eV

Reactant: Br.COC(=O)OCc1cccs1
Product: COC(=O)OCC1=CC(Br)CS1
Barrier: 1.30 ± 0.04 eV
Reaction energy: -0.05 ± 0.04 eV

Reactant: Br.COC(=O)OCc1cccs1
Product: COC(=O)OC[C@H]1C=C[C@H](Br)S1
Barrier: 1.33 ± 0.04 eV
Reaction energy: 0.03 ± 0.04 eV

Reactant: Br.COC(=O)OCc1cccs1
Product: COC(=O)OCC1C=C[CH-][S+]1Br
Barrier: 1.33 ± 0.04 eV
Reaction energy: 0.91 ± 0.04 eV

Reactant: Br.COC(=O)OCc1cccs1
Product: COC(=O)OC[C@H]1SC=C[C@@H]1Br
Barrier: 1.33 ± 0.04 eV
Reaction energy: -0.09 ± 0.04 eV

Reactant: Br.COC(=O)OCc1cccs1
Product: CO.O=C(Br)OCc1cccs1
Barrier: 1.50 ± 0.04 eV
Reaction energy: 0.57 ± 0.04 eV

---

Reactant: CSC1=CC(C)=CC1
Product: CSC1C=CC(C)=C1
Barrier: 1.45 ± 0.02 eV
Reaction energy: 0.21 ± 0.02 eV

Reactant: CSC1=CC(C)=CC1
Product: CSC1=CCC(C)=C1
Barrier: 1.48 ± 0.02 eV
Reaction energy: 0.10 ± 0.02 eV

---

Reactant: CC(=O)O.COC(=O)OC
Product: COC(O)(OC)OC(C)=O
Barrier: 0.73 ± 0.02 eV
Reaction energy: 0.37 ± 0.02 eV

Reactant: CC(=O)O.COC(=O)OC
Product: C=C(O)OC(O)(OC)OC
Barrier: 2.18 ± 0.02 eV
Reaction energy: 1.51 ± 0.02 eV

Reactant: CC(=O)O.COC(=O)OC
Product: C.COC(=O)OC.O=C=O
Barrier: 2.79 ± 0.02 eV
Reaction energy: -0.29 ± 0.02 eV

Reactant: CC(=O)O.COC(=O)OC
Product: COC(=O)O.COC(C)=O
Barrier: 3.27 ± 0.02 eV
Reaction energy: -0.01 ± 0.02 eV

Reactant: CC(=O)O.COC(=O)OC
Product: COC(=O)OCC(C)(O)O
Barrier: 3.52 ± 0.02 eV
Reaction energy: 0.02 ± 0.02 eV